Addition, calculated reaction energy and barrier (gas phase, electronic energies; relative to separate molecules; closed-shell steps only)

(reaction energy, barrier; kcal/mol)
BC.SC1C=CCC1 | CB[C@H]1CC[C@H](S)C1 | -30.4 ± 0.6 | -6.4 ± 0.6
C=CO.FC(F)(F)OC1C=CCC1 | O=CC[C@H]1CCC[C@@H]1OC(F)(F)F | -30.2 ± 0.9 | 28.7 ± 0.9
C1=CC(C2CCC2)CC1.O=CO | O=CO[C@H]1CCC[C@H]1C1CCC1 | -15.7 ± 0.5 | 31.7 ± 0.5
C=COC.NC1C=CCC1 | CO[C@H](C)[C@H]1C=CC[C@@H]1N | -22.3 ± 0.7 | 38.6 ± 0.7
C=COC.CCC1C=CCC1 | CC[C@H]1CC=C[C@H]1CCOC | -19.1 ± 0.4 | 42.5 ± 0.5
O=CC1C=CCC1.S | O=C[C@H]1CC[C@H](S)C1 | -19.9 ± 0.6 | 45.0 ± 0.6
ClCC1C=CCC1.O | O[C@H]1CC[C@@H](CCl)C1 | -12.5 ± 0.6 | 55.1 ± 0.6
ClCC1C=CCC1.O | O[C@H]1CC[C@H](CCl)C1 | -12.4 ± 0.6 | 59.6 ± 0.6
C#N.CC(=O)OC1C=CCC1 | CC(=O)OC1(C=N)C=CCC1 | -8.6 ± 0.8 | 67.8 ± 0.8
C=C(C)C(=O)S.CNN/C=C/N | CNN/C(=C/N)C/C(C)=C(/O)S | -9.2 ± 0.8 | 70.5 ± 0.9